Loss of ketene, calculated reaction energy (electronic energies, gas phase; products apart; closed-shell steps only; machine-learned potential)

reaction energy in kcal/mol
C#COCC(C)N=C>>C=C=O.C=NC(=C)C  -19.7 ± 0.6
C#COCCO>>C=C=O.C=CO  -21.1 ± 0.2
C=C(O)SSCC(C)(C)Br>>C=C=O.CC(C)(Br)CSS  +17.0 ± 0.7
C=C(O)C(C)(C)C(C)=O>>C=C=O.CC(C)=C(C)O  +28.0 ± 0.4
CC(=O)N(C)C=C=CO>>C=C=O.CNC=C=CO  +40.3 ± 0.6
CC(=O)N(C)C=C=CO>>C/N=C\C=C\O.C=C=O  +21.8 ± 0.6
CC(=O)C(C)(C)C(C)(O)O>>C=C=O.CC(C)C(C)(O)O  +30.1 ± 0.4
C=C(O)[C@]1(C)C[C@@H](C)CS1>>C=C=O.C[C@H]1CS[C@@H](C)C1  +17.3 ± 0.7
C=C(O)C(C)(C)C(C)=O>>C=C=O.CC(=O)C(C)C  +17.1 ± 0.4